Calculated reactions, lowest barriers found (gas phase, no zero-point energy; reactants and products apart; closed-shell steps only; from a machine-learned potential)

Reactant: COC(=O)OCN(C)C.F
Product: COC(O)(F)OCN(C)C
Barrier: 34.8 ± 0.7 kcal/mol
Reaction energy: 9.2 ± 0.7 kcal/mol

Reactant: COC(=O)OCN(C)C.F
Product: CF.CN(C)COC(=O)O
Barrier: 69.5 ± 0.7 kcal/mol
Reaction energy: 3.4 ± 0.7 kcal/mol

Reactant: COC(=O)OCN(C)C.F
Product: CN(C)COC(=O)OCF.[H][H]
Barrier: 103.6 ± 0.7 kcal/mol
Reaction energy: 20.2 ± 0.7 kcal/mol

Reactant: C=CO.COC(=O)OCB(O)O
Product: COC(O)(CC=O)OCB(O)O
Barrier: 31.1 ± 0.8 kcal/mol
Reaction energy: -3.1 ± 0.8 kcal/mol

Reactant: C=CO.COC(=O)OCB(O)O
Product: C=COC(O)(OC)OCB(O)O
Barrier: 38.3 ± 0.9 kcal/mol
Reaction energy: 9.0 ± 0.8 kcal/mol

Reactant: C=CO.COC(=O)OCB(O)O
Product: COC(=O)OCCC(O)B(O)O
Barrier: 56.4 ± 0.8 kcal/mol
Reaction energy: -22.0 ± 0.8 kcal/mol

Reactant: C=CO.COC(=O)OCB(O)O
Product: COC(OCC=O)OCB(O)O
Barrier: 86.7 ± 0.8 kcal/mol
Reaction energy: 18.6 ± 0.8 kcal/mol

Reactant: C=NB(O)C(=C)C
Product: C=[N+]1CC(C)=[B-]1O
Barrier: 54.6 ± 0.5 kcal/mol
Reaction energy: 34.5 ± 0.5 kcal/mol

Reactant: C=NB(O)C(=C)C
Product: C#N.C=C(C)BO
Barrier: 55.9 ± 0.5 kcal/mol
Reaction energy: 27.6 ± 0.5 kcal/mol

Reactant: C=NB(O)C(=C)C
Product: C=NB1OC1(C)C
Barrier: 66.0 ± 0.5 kcal/mol
Reaction energy: 27.1 ± 0.5 kcal/mol

Reactant: C=NB(O)C(=C)C
Product: C=C=C.CN=BO
Barrier: 69.6 ± 0.5 kcal/mol
Reaction energy: 49.0 ± 0.5 kcal/mol

Reactant: COC(=O)OCC(=O)O.F
Product: COC(O)(F)OCC(=O)O
Barrier: 32.9 ± 0.7 kcal/mol
Reaction energy: 6.4 ± 0.7 kcal/mol

Reactant: COC(=O)OCC(=O)O.F
Product: COC(=O)OCC(O)(O)F
Barrier: 35.0 ± 0.7 kcal/mol
Reaction energy: -0.6 ± 0.7 kcal/mol

Reactant: COC(=O)OCC(=O)O.F
Product: COC(=O)OCC(=O)F.O
Barrier: 41.7 ± 0.7 kcal/mol
Reaction energy: 6.6 ± 0.7 kcal/mol

Reactant: COC(=O)OCC(=O)O.F
Product: CO.O=C(O)COC(=O)F
Barrier: 46.2 ± 0.7 kcal/mol
Reaction energy: 11.8 ± 0.7 kcal/mol

Reactant: COC(=O)OCBr.O
Product: COC(O)(O)OCBr
Barrier: 42.6 ± 0.6 kcal/mol
Reaction energy: 4.8 ± 0.6 kcal/mol

Reactant: COC(=O)OCBr.O
Product: Br.COC(=O)OCO
Barrier: 46.8 ± 0.6 kcal/mol
Reaction energy: -1.0 ± 0.6 kcal/mol

Reactant: COC(=O)OCBr.O
Product: CO.O=C(O)OCBr
Barrier: 50.2 ± 0.6 kcal/mol
Reaction energy: 4.5 ± 0.6 kcal/mol

Reactant: COC(=O)OCBr.O
Product: COC(=O)O.OCBr
Barrier: 67.7 ± 0.6 kcal/mol
Reaction energy: -0.6 ± 0.6 kcal/mol

Reactant: C=CCC(C=C)OC=N
Product: C=CCC/C=C/OC=N
Barrier: 36.3 ± 0.7 kcal/mol
Reaction energy: 1.0 ± 0.6 kcal/mol

Reactant: C=CCC(C=C)OC=N
Product: C=C/C=C\C=C.NC=O
Barrier: 47.2 ± 0.6 kcal/mol
Reaction energy: -3.4 ± 0.6 kcal/mol

Reactant: C[C@H]1CCC[C@@H]1C#CN
Product: C=CCCCC=C=CN
Barrier: 59.6 ± 0.6 kcal/mol
Reaction energy: 16.3 ± 0.6 kcal/mol

Reactant: C[C@H]1CCC[C@@H]1C#CN
Product: C[C@H]1CCC[C@@H]1C=C=N
Barrier: 74.2 ± 0.6 kcal/mol
Reaction energy: -11.4 ± 0.6 kcal/mol

Reactant: C#CCCOC(=O)OC.F
Product: C#CCCOC(O)(F)OC
Barrier: 31.7 ± 0.7 kcal/mol
Reaction energy: 6.0 ± 0.7 kcal/mol

Reactant: C#CCCOC(=O)OC.F
Product: C#CCCOC(=O)F.CO
Barrier: 45.2 ± 0.7 kcal/mol
Reaction energy: 11.1 ± 0.7 kcal/mol

Reactant: C#CCCOC(=O)OC.F
Product: C=C(F)CCOC(=O)OC
Barrier: 46.3 ± 0.7 kcal/mol
Reaction energy: -27.5 ± 0.7 kcal/mol

Reactant: C#CCCOC(=O)OC.F
Product: COC(=O)OCC/C=C/F
Barrier: 53.4 ± 0.7 kcal/mol
Reaction energy: -23.6 ± 0.7 kcal/mol

Reactant: N=C(CBr)C1CC1
Product: N/C(=C/Br)C1CC1
Barrier: 62.3 ± 0.5 kcal/mol
Reaction energy: 5.0 ± 0.5 kcal/mol

Reactant: N=C(CBr)C1CC1
Product: C=CCC(=N)CBr
Barrier: 64.3 ± 2.1 kcal/mol
Reaction energy: -4.7 ± 0.5 kcal/mol

Reactant: N=C(CBr)C1CC1
Product: NC(CBr)=C1CC1
Barrier: 73.1 ± 0.5 kcal/mol
Reaction energy: 11.6 ± 0.5 kcal/mol

Reactant: N=C(CBr)C1CC1
Product: N=C1CCCC1Br
Barrier: 86.9 ± 0.5 kcal/mol
Reaction energy: -22.7 ± 0.5 kcal/mol

Reactant: N=C(CBr)C1CC1
Product: C1CC1.N#CCBr
Barrier: 99.2 ± 0.5 kcal/mol
Reaction energy: 14.1 ± 0.5 kcal/mol

Reactant: N=C(CBr)C1CC1
Product: CBr.N#CC1CC1
Barrier: 99.8 ± 0.5 kcal/mol
Reaction energy: 6.7 ± 0.5 kcal/mol

Reactant: O=C=CCC(O)Cl
Product: Cl.O=C=CCC=O
Barrier: 36.3 ± 0.5 kcal/mol
Reaction energy: 11.3 ± 0.5 kcal/mol

Reactant: O=C=CCC(O)Cl
Product: O=C(Cl)[C@H]1C[C@H]1O
Barrier: 44.1 ± 0.5 kcal/mol
Reaction energy: -1.6 ± 0.5 kcal/mol

Reactant: O=C=CCC(O)Cl
Product: Cl.O=C=C/C=C/O
Barrier: 47.4 ± 0.5 kcal/mol
Reaction energy: 18.4 ± 0.5 kcal/mol

Reactant: O=C=CCC(O)Cl
Product: OC1=CCC(Cl)O1
Barrier: 49.9 ± 0.5 kcal/mol
Reaction energy: -5.3 ± 0.5 kcal/mol

Reactant: O=C=CCC(O)Cl
Product: O=C[C@H]1C[C@]1(O)Cl
Barrier: 60.8 ± 2.1 kcal/mol
Reaction energy: 9.9 ± 0.5 kcal/mol

Reactant: O=C=CCC(O)Cl
Product: C=CC=O.O=CCl
Barrier: 61.0 ± 0.5 kcal/mol
Reaction energy: 12.2 ± 0.5 kcal/mol

Reactant: O=C=CCC(O)Cl
Product: CC=C=O.O=CCl
Barrier: 90.6 ± 0.5 kcal/mol
Reaction energy: 12.8 ± 0.5 kcal/mol

Reactant: COC(=O)OCc1ccc(F)cc1.P
Product: COC(O)(P)OCc1ccc(F)cc1
Barrier: 58.2 ± 1.0 kcal/mol
Reaction energy: 13.7 ± 1.0 kcal/mol

Reactant: COC(=O)OCc1ccc(F)cc1.P
Product: COP.O=COCc1ccc(F)cc1
Barrier: 75.1 ± 1.0 kcal/mol
Reaction energy: 3.9 ± 1.0 kcal/mol

Reactant: COC(=O)OCc1ccc(F)cc1.P
Product: COC=O.Fc1ccc(COP)cc1
Barrier: 76.8 ± 1.0 kcal/mol
Reaction energy: 3.5 ± 1.0 kcal/mol

Reactant: F/C(S)=C1/CN1
Product: FC(=S)C1CN1
Barrier: 48.5 ± 0.4 kcal/mol
Reaction energy: -21.8 ± 0.4 kcal/mol

Reactant: F/C(S)=C1/CN1
Product: F.S=C=C1CN1
Barrier: 51.2 ± 0.4 kcal/mol
Reaction energy: 13.3 ± 0.4 kcal/mol

Reactant: F/C(S)=C1/CN1
Product: CN=C=C(F)S
Barrier: 55.4 ± 0.4 kcal/mol
Reaction energy: -8.3 ± 0.4 kcal/mol

Reactant: F/C(S)=C1/CN1
Product: C[NH+]=C=C(F)[S-]
Barrier: 59.8 ± 0.5 kcal/mol
Reaction energy: -3.2 ± 0.4 kcal/mol

Reactant: F/C(S)=C1/CN1
Product: FC(=S)C1=NC1.[H][H]
Barrier: 69.6 ± 0.4 kcal/mol
Reaction energy: 24.8 ± 0.4 kcal/mol

Reactant: F/C(S)=C1/CN1
Product: FC(=S)C1=CN1.[H][H]
Barrier: 75.3 ± 0.4 kcal/mol
Reaction energy: 53.5 ± 0.4 kcal/mol